Calculated reactions, lowest barriers found (electronic energies, gas phase; reactants and products apart; closed-shell steps only; from a machine-learned potential)

CC#CCCNN
→ C=C=CC.C=NN: reaction energy 17.3 ± 0.5 kcal/mol; barrier 49.3 ± 0.5 kcal/mol
→ C=CC#CC.NN: reaction energy 19.5 ± 0.5 kcal/mol; barrier 65.2 ± 0.5 kcal/mol
→ CC#CCC=N.N: reaction energy -12.2 ± 0.5 kcal/mol; barrier 73.7 ± 0.5 kcal/mol
→ CC1=CCCNN1: reaction energy -29.5 ± 0.5 kcal/mol; barrier 86.1 ± 0.5 kcal/mol

---

OC1SCN1N=S
→ O=CSC/N=N/S: reaction energy -10.2 ± 0.5 kcal/mol; barrier 22.0 ± 0.5 kcal/mol
→ OC([S-])[N+]1=NSC1: reaction energy 25.1 ± 0.5 kcal/mol; barrier 32.1 ± 0.5 kcal/mol
→ O=CN(CS)N=S: reaction energy -14.4 ± 0.5 kcal/mol; barrier 35.5 ± 0.5 kcal/mol
→ O=CSC/N=N\S: reaction energy -7.3 ± 0.5 kcal/mol; barrier 43.5 ± 2.1 kcal/mol
→ O=CSCNN=S: reaction energy -8.3 ± 0.5 kcal/mol; barrier 58.6 ± 2.1 kcal/mol
→ O=CSC/N=[NH+]/[S-]: reaction energy -6.2 ± 0.5 kcal/mol; barrier 65.0 ± 0.5 kcal/mol

---

[S+]#CC1=CC2=[B-](C1)O2
→ [O-]C1=BCC(C#[S+])=C1: reaction energy -7.8 ± 2.1 kcal/mol; barrier 18.2 ± 2.1 kcal/mol

---

OC1CCN1COC(=S)Cl
→ O=CCCNCOC(=S)Cl: reaction energy -8.8 ± 0.7 kcal/mol; barrier 44.8 ± 0.7 kcal/mol
→ C=NC(O)CCSC(=O)Cl: reaction energy -20.5 ± 0.7 kcal/mol; barrier 55.5 ± 0.8 kcal/mol
→ C=C.O/C=N\COC(=S)Cl: reaction energy 13.8 ± 0.7 kcal/mol; barrier 71.2 ± 2.1 kcal/mol
→ O.S=C(Cl)OCN1C=CC1: reaction energy 30.0 ± 0.7 kcal/mol; barrier 71.6 ± 0.7 kcal/mol
→ OCC/C=N/COC(=S)Cl: reaction energy -1.6 ± 0.7 kcal/mol; barrier 72.1 ± 0.7 kcal/mol
→ CCN(C=O)COC(=S)Cl: reaction energy -21.9 ± 0.7 kcal/mol; barrier 86.9 ± 0.7 kcal/mol

---

C=C(C)N(O)CC(C)CC
→ CCC(C)C/N=C(\C)CO: reaction energy -38.5 ± 0.7 kcal/mol; barrier 48.5 ± 0.7 kcal/mol
→ CCC(C)CN1OC1(C)C: reaction energy 0.9 ± 0.7 kcal/mol; barrier 64.2 ± 0.7 kcal/mol
→ CCC(C)C[N+]([O-])=C(C)C: reaction energy -7.0 ± 0.7 kcal/mol; barrier 76.5 ± 0.7 kcal/mol
→ CC[C@@]1(C)C[C@H](C)N(O)C1: reaction energy -17.5 ± 0.7 kcal/mol; barrier 105.0 ± 0.8 kcal/mol
→ C=C=NCC(C)CC.CO: reaction energy -1.1 ± 0.7 kcal/mol; barrier 106.8 ± 0.8 kcal/mol

---

B/C(=C\N)C(=C)O
→ BC1=C(O)CC1N: reaction energy 11.8 ± 0.5 kcal/mol; barrier 31.3 ± 0.5 kcal/mol
→ B/C(C#C)=C\N.O: reaction energy 29.7 ± 0.5 kcal/mol; barrier 83.0 ± 0.5 kcal/mol

---

C=CC(=C=O)C1(OC)CC1
→ COC1(C2=CCC2=O)CC1: reaction energy 2.9 ± 0.4 kcal/mol; barrier 31.8 ± 0.4 kcal/mol
→ COC12CCC=C1C(=O)C2: reaction energy -11.2 ± 0.4 kcal/mol; barrier 61.8 ± 0.6 kcal/mol
→ C/C=C1\C(=O)COC12CC2: reaction energy -21.1 ± 0.4 kcal/mol; barrier 69.3 ± 2.0 kcal/mol
→ C=CC1=C(O)COC12CC2: reaction energy -10.1 ± 0.4 kcal/mol; barrier 77.4 ± 0.4 kcal/mol

---

CB(O)C(=C=N)CC(C)Cl
→ C=CCC(=C=N)B(C)O.Cl: reaction energy 22.9 ± 0.7 kcal/mol; barrier 54.6 ± 0.7 kcal/mol
→ C/C=C\C(=C=N)B(C)O.Cl: reaction energy 19.3 ± 0.7 kcal/mol; barrier 57.1 ± 0.7 kcal/mol
→ CB(O)[C@@H](C#N)C[C@@H](C)Cl: reaction energy -17.9 ± 0.7 kcal/mol; barrier 62.9 ± 0.7 kcal/mol
→ CB(O)[C@@H](C#N)C[C@H](C)Cl: reaction energy -19.0 ± 0.7 kcal/mol; barrier 64.7 ± 0.7 kcal/mol
→ C=C(C=N)B(C)O.C=CCl: reaction energy 23.0 ± 0.7 kcal/mol; barrier 69.2 ± 0.7 kcal/mol
→ CB(O)CC(Cl)CC=C=N: reaction energy 11.1 ± 0.7 kcal/mol; barrier 76.5 ± 0.7 kcal/mol
→ CB(O)[C@@]12C[C@@H](Cl)C[C@@H]1N2: reaction energy -1.4 ± 0.7 kcal/mol; barrier 83.9 ± 0.7 kcal/mol
→ C=C(C#N)B(C)O.CCCl: reaction energy 4.8 ± 0.7 kcal/mol; barrier 85.0 ± 0.7 kcal/mol

---

CN=C1CC1.ClC1CONS1
→ CNC1(N2OCC(Cl)S2)CC1: reaction energy -30.3 ± 0.8 kcal/mol; barrier 35.5 ± 0.8 kcal/mol

---

C=CN/C(C#CC)=C/C
→ CC#CC(=C\C)/N=C/C: reaction energy -6.8 ± 0.6 kcal/mol; barrier 61.9 ± 0.6 kcal/mol
→ C=C=N.CC=C=C=CC: reaction energy 35.6 ± 0.7 kcal/mol; barrier 73.1 ± 0.7 kcal/mol
→ CC#CC1=NCCC1C: reaction energy -19.9 ± 0.6 kcal/mol; barrier 75.6 ± 0.6 kcal/mol

---

CN(CF)[S+](C)[BH-]1CCNC1=O
→ CN(CF)[S+](C)[BH-]1CCN=C1O: reaction energy 12.7 ± 0.8 kcal/mol; barrier 49.1 ± 0.8 kcal/mol
→ CN(CF)[S+](C)[BH-](C=O)CC=N: reaction energy 31.4 ± 0.8 kcal/mol; barrier 84.0 ± 0.9 kcal/mol
→ CN(CF)[S+](C)[BH2-]CCN=C=O: reaction energy 18.9 ± 0.8 kcal/mol; barrier 87.4 ± 0.8 kcal/mol
→ C=C[BH-](C(N)=O)[S+](C)N(C)CF: reaction energy 11.5 ± 0.8 kcal/mol; barrier 95.6 ± 0.8 kcal/mol

---

C=CC1=CC=C=CO1
→ C#C/C=C\C(=O)C=C: reaction energy -18.8 ± 0.3 kcal/mol; barrier 9.8 ± 0.3 kcal/mol
→ C=C=C1C=CC=CO1: reaction energy -25.3 ± 0.3 kcal/mol; barrier 90.3 ± 0.3 kcal/mol
→ C1=C2[CH-][O+]=C3[C@@H]2[C@H]3C1: reaction energy 65.0 ± 0.6 kcal/mol; barrier 103.0 ± 2.2 kcal/mol